[1,3] hydrogen shift, calculated (gas phase, electronic energies; closed-shell steps only; ±0.6 kcal/mol)

(reaction energy, barrier; kcal/mol)
O=C(O)CC(F)F | OC(O)=CC(F)F | 24 | 73
O=C(O)Cc1ccncc1 | OC(O)=Cc1ccncc1 | 21 | 72
CN(C)/C=C/CO | C[N+](C)=CCC[O-] | 47 | 65
C[C@@H]1S[C@@H](C)[C@H](C)NC1=O | CC1=C(O)N[C@@H](C)[C@H](C)S1 | 19 | 65
C[BH-](C)C[N+]#N | CB(C)C[NH+]=[N-] | 10 | 34
O=C[C@@H](CS)[C@@H](Cl)C(=O)O[SiH3] | O=CC(CS)/C(Cl)=C(\O)O[SiH3] | 20 | 72
C=CC(=O)C(C)(C)SC | C=C=C(O)C(C)(C)SC | 27 | 72
CC(=O)N/C=C/CO | C/C(O)=N\C=C\CO | 12 | 45
C=CNC(C)(/C=C/C)CC | [CH-]=C[NH2+]C(C)(/C=C/C)CC | 66 | 72
C[C@@H](CN)[C@H](N)C=O | CC(CN)/C(N)=C\O | 9 | 76